Computed reactions and barriers (electronic energies, gas phase; closed-shell steps only; ±0.9 kcal/mol)

Cc1ccc(C[CH2:1]S(C)(=O)=[O:2])cc1 → Cc1ccc(C[CH:1]=S(C)(=O)[OH:2])cc1 ([1,3] hydrogen shift): broken C1–H3; formed O2–H3; ΔE +48 kcal/mol, Ea = 66 kcal/mol